Calculated reactions, lowest barriers found (gas phase, no zero-point energy; products apart; ±0.09 eV)

{
 "reactant": "CN(C)NC(C)(O)CN=S",
 "reactions_ev": [
  {
   "product": "CN(C)N1SNCC1(C)O",
   "barrier": 1.64,
   "reaction_energy": -0.86
  },
  {
   "product": "C/C(CN=S)=N\\N(C)C.O",
   "barrier": 2.32,
   "reaction_energy": 0.43,
   "type": "loss of water"
  },
  {
   "product": "C=C(CN=S)NN(C)C.O",
   "barrier": 2.44,
   "reaction_energy": 0.74,
   "type": "loss of water"
  },
  {
   "product": "CN(C)NC(C)(O)/C=N\\S",
   "barrier": 2.49,
   "reaction_energy": -0.65,
   "type": "[1,3] hydrogen shift"
  },
  {
   "product": "C/C(CN=S)=N/N(C)C.O",
   "barrier": 2.49,
   "reaction_energy": 0.42,
   "type": "loss of water"
  },
  {
   "product": "CC(=O)CN=S.CN(C)N",
   "barrier": 3.0,
   "reaction_energy": 0.64
  },
  {
   "product": "C.CN(C)NC(=O)CN=S",
   "barrier": 3.53,
   "reaction_energy": -0.06,
   "type": "loss of methane"
  }
 ]
}